Calculated relative energies of isomers, kcal/mol (electronic energies, gas phase; best shapes found)

| isomer | energy |
|---|---|
| C/C=C(O)/C=C/Br | 0.0 |
| C/C=C(Br)/C=C/O | 0.2 ± 0.5 |
| CC=C=CC(O)Br | 14.9 ± 0.5 |

---

| isomer | energy |
|---|---|
| CC=C=C(F)CC(C)C(F)=P | 0.0 |
| CC#C[C@@]1(F)C[C@H](C)[C@@]1(F)P | 1.7 ± 0.8 |
| CC#CC(F)(CCC)C(F)=P | 1.8 ± 0.8 |

---

| isomer | energy |
|---|---|
| CCSC(/C=N/C)(CC)CC | 0.0 |
| CCSC(CC)/C(CC)=N\C | 1.0 ± 0.8 |
| C/C=C/C(CC)(NC)SCC | 6.2 ± 0.8 |
| CCS[C@@]1(CC)[C@H](CC)N1C | 11.8 ± 0.8 |

---

| isomer | energy |
|---|---|
| CC(CNCO)N=C=O | 0.0 |
| CC1CCN(O)C(=O)N1 | 11.4 ± 0.6 |
| CC(CCNO)N=C=O | 31.0 ± 0.6 |
| CC(=O)/N=C/CCNO | 41.8 ± 0.6 |

---

| isomer | energy |
|---|---|
| CC/C(=C\O)C(O)=C=C=NC | 0.0 |
| CCC1(C=O)C(O)=C1/C=N/C | 9.6 ± 0.8 |
| CN=C=C=C(O)C1(CO)CC1 | 12.9 ± 0.8 |
| C=NC#CC(O)/C(=C/O)CC | 14.1 ± 0.8 |

---

| isomer | energy |
|---|---|
| O=C(O)Cc1ccncc1 | 0.0 |
| OC(O)=Cc1ccncc1 | 20.6 ± 0.7 |
| O=C1C[C@@H]2C=CN=C[C@H]2O1 | 33.2 ± 0.7 |
| O[C@@H]1C=C2C=CN=C[C@@H]2O1 | 50.1 ± 0.7 |

---

| isomer | energy |
|---|---|
| C1OCP2CC12 | 0.0 |
| C1=CPCOC1 | 6.2 ± 0.4 |
| C#CCOCP | 43.7 ± 0.4 |

---

| isomer | energy |
|---|---|
| CCCCC=O | 0.0 |
| C=CC(O)CC | 10.1 ± 0.2 |
| CC/C=C/CO | 11.6 ± 0.2 |
| CCCC1CO1 | 21.9 ± 0.2 |

---

| isomer | energy |
|---|---|
| O=C(O)CC(=O)O | 0.0 |
| O=C(O)C=C(O)O | 6.6 ± 0.3 |
| C=C(O)OC(=O)O | 24.5 ± 0.3 |

---

| isomer | energy |
|---|---|
| CCC(C)(C)C(=O)O | 0.0 |
| CCOC(=O)C(C)C | 8.6 ± 0.3 |
| CC(C)CCOC=O | 15.3 ± 0.3 |
| CC1(C)CCOC1O | 18.5 ± 0.3 |
| CC(C)(C=O)CCO | 26.1 ± 0.3 |
| C=CC(C)(C)C(O)O | 27.6 ± 0.3 |
| C[C@@]1(CCO)C[C@@H]1O | 42.7 ± 0.3 |